Isomers by computed energy, kcal/mol (gas phase, no zero-point energy; best shapes found)

C/C(=C\S)OCN=N  0.0
CC1(C=S)OCN1N  8.7 ± 0.6
C/C(=C/[S-])OCN=[NH2+]  28.4 ± 2.1

CC1(C(=N)N)C(=O)CSC1=O  0.0
C[C@]12C(=O)SC[C@@]1(O)N=C2N  12.3 ± 0.8
C[C@]12C(=N)N[C@@]1(O)SCC2=O  21.7 ± 0.8

CO[SiH2]CC(OC)C(C)C  0.0
CC[C@](C)(OC)[C@H](O)C[SiH3]  25.3 ± 0.7
COC(C[SiH3])(OC)C(C)C  33.3 ± 0.7
COC(C[SiH3])C(C)(C)OC  35.0 ± 0.7

C=C=C([SiH2]F)/C(Cl)=C/O  0.0
C=C=C([SiH2]Cl)/C(F)=C/O  16.3 ± 0.6
C=C/C([SiH2]C=O)=C(\F)Cl  42.8 ± 0.6
C=C=C1[SiH2][C@H](O)[C@@]1(F)Cl  56.3 ± 0.6

COC/C=C/C[SiH3]  0.0
C=CC([SiH3])COC  1.4 ± 0.5
COCCC1C[SiH2]1  9.8 ± 0.5

N#Cc1ccc(/C=C\C[SiH3])cc1  0.0
N#CC1=CC/C(=C\C=C/[SiH3])C=C1  27.8 ± 0.8
N#CC1=CC/C(=C/C=C/[SiH3])C=C1  27.9 ± 0.8
N#CC1=CCC2=CC1[SiH2]CC=C2  29.3 ± 0.9